Calculated relative energies of isomers, kcal/mol (electronic energies, gas phase; best shapes found; from a machine-learned potential, ±0.6 kcal/mol)

isomer,energy
CC1CNC(=S)OC1,0.0
C=C(C)CNC(=O)S,1.1
C=C(C)CNC(O)=S,1.7
CC(C=O)CNC=S,5.8
CC1CN=C(S)OC1,8.3
CC(CO)CN=C=S,8.4
C=NC(=S)OCCC,22.6

---

isomer,energy
CC[C@]1(N)CNCC[C@H]1O,0.0
CCC(N)CNCCC=O,15.4
CCC(=N)C(O)CCNC,15.8
CC[C@]1(N)C[NH2+]C[CH-][C@H]1O,65.6
CCC1([NH3+])CNCC[C-]1O,75.1